[1,2] shift of a group, calculated barrier and reaction energy (gas phase, electronic energies; closed-shell steps only; ±3 kJ/mol)

(barrier, reaction energy; kJ/mol)
C/C=C1\CON=C1C | C/C=C1/[C]N(C)OC1 | 370 | 166
C[BH-](C)/[NH+]=C(/C)c1ccc([N+](=O)[O-])cc1 | C[BH-](C)/[NH+]=C(/C)c1ccc(ON=O)cc1 | 270 | 4
C#CC(F)(CCO)SC | C#C[C-](CCO)[S+](C)F | 168 | 118
N#C[C@@H]1CCCB[C@H]1N | N#CC1CCC[BH-]1C=[NH2+] | 62 | 9
C=CPC(OC)OC | C=C[PH](=COC)OC | 249 | 71